Reactions found by calculation (gas phase, electronic energies; products apart)

C[N:2](N=[O:3])[CH2:1][SiH3]>>C/[N:2]=N/[O:3][CH2:1][SiH3]
broken C1–N2; formed C1–O3
energy change 38 ± 2 kJ/mol, activation energy 221 ± 2 kJ/mol

[SiH3]C[N:1](N=[O:3])[CH3:2]>>[SiH3]C/[N:1]=N/[O:3][CH3:2]
broken N1–C2; formed C2–O3
energy change 30 ± 2 kJ/mol, activation energy 231 ± 2 kJ/mol

C[N:2]([CH2:1][SiH3])[N:3]=O>>C/[N:2]=[CH:1]/[SiH3].O=[NH:3]
broken C1–H4, N2–N3; formed N3–H4
energy change 145 ± 9 kJ/mol, activation energy 249 ± 2 kJ/mol

C[N:1](C[SiH3:3])[N:2]=O>>C[NH:1]C[SiH2:3][N:2]=O
broken N1–N2, Si3–H4; formed N1–H4, N2–Si3
energy change 38 ± 9 kJ/mol, activation energy 344 ± 2 kJ/mol